Lowest calculated barriers found (gas phase, electronic energies; relative to separate molecules; products apart, ions in contact; closed-shell steps only; machine-learned potential, ±0.7 kcal/mol)

product, barrier, reaction energy (kcal/mol)

**N=C/C(=C\N)CCl**
C=C(C=N)C=N.Cl	45.9	23.3
N=CC(C=N)CCl	69.4	12.0
C#N.N/C=C\CCl	81.4	19.0
N=CC(C=N)=CCl.[H][H]	112.5	45.7

---

**C/C(Cl)=C(\C(F)=S)C(C)CN**
C=C(Cl)/C(=C(/F)S)C(C)CN	31.6	10.4
C/C=C(/C(F)=S)C(C)Cl.C=N	56.4	20.5
C=CCN.CC(Cl)=C=C(F)S	73.6	51.7
C[C@@H]1CNSC(F)=C1[C@@H](C)Cl	76.8	-1.1

---

**C=[N+](C)[O-].CSNC(C)=O**
CSNC(=O)CCN(C)O	41.1	-19.8
C=NC.CC(=O)NS(C)=O	43.9	-22.9
C=[N+](C)OC.CC(=O)N[S-]	67.9	27.7

---

**CC#CC(C)(CC)C(N)=O**
CC=C=C(C)CC.N=C=O	62.6	18.7
CC#CC(C)CC.N=C=O	88.8	18.2